Lowest calculated barriers found (gas phase, no zero-point energy; relative to separate molecules; products apart, ions in contact; closed-shell steps only; machine-learned potential)

Reactions of CO[C@@H](C(=O)C(C)C)[C@@H](N)Cl

| product | barrier (kJ/mol) | reaction energy (kJ/mol) |
|---|---|---|
| COC(C=N)C(=O)C(C)C.Cl | 117 ± 3 | 82 ± 3 |
| COC(C=[NH2+])C(=O)C(C)C.[Cl-] | 125 ± 3 | 62 ± 3 |
| CO/C=C(/O)C(C)C.N=CCl | 218 ± 3 | 147 ± 3 |
| CO[C@@H](C(O)=C(C)C)[C@@H](N)Cl | 321 ± 3 | 58 ± 3 |
| C=CC.CO[C@@H](C=O)[C@@H](N)Cl | 364 ± 3 | 131 ± 3 |

Reactions of C=C=CN(OC=C)C(C)N=C

| product | barrier (kJ/mol) | reaction energy (kJ/mol) |
|---|---|---|
| C=NC(C)/N=C\C(=C)CC=O | 83 ± 3 | -271 ± 3 |
| C=C=CN(CC=O)C(C)N=C | 113 ± 9 | -180 ± 3 |
| C=COCN1C(=C)C=NC1C | 137 ± 3 | -319 ± 3 |

Reactions of OCSC(O)F

| product | barrier (kJ/mol) | reaction energy (kJ/mol) |
|---|---|---|
| C=O.F.OC=S | 140 ± 2 | 103 ± 2 |
| F.O=CSCO | 153 ± 2 | 7 ± 2 |
| O=CF.OCS | 196 ± 2 | 29 ± 2 |
| C=O.OC(F)S | 216 ± 2 | 87 ± 2 |

Reactions of O=C=C=NCF.OCC1CCS1

| product | barrier (kJ/mol) | reaction energy (kJ/mol) |
|---|---|---|
| O=C(/C=N/CF)OCC1CCS1 | 102 ± 4 | -261 ± 4 |

Reactions of C1=N[C@@H]2C[C@H]1O2.C1CNCSC1

| product | barrier (kJ/mol) | reaction energy (kJ/mol) |
|---|---|---|
| C1CSCN([C@@H]2N[C@@H]3C[C@H]2O3)C1 | 133 ± 4 | -92 ± 4 |

Reactions of C/C=C(\CC)C(O)S

| product | barrier (kJ/mol) | reaction energy (kJ/mol) |
|---|---|---|
| C/C=C(/C=S)CC.O | 169 ± 2 | 24 ± 2 |
| C/C=C\CC.OC=S | 293 ± 2 | 51 ± 2 |

Reactions of CCC(C)(C)C(=S)CO

| product | barrier (kJ/mol) | reaction energy (kJ/mol) |
|---|---|---|
| C=C.CC(C)=C(S)CO | 211 ± 3 | 123 ± 3 |
| CCC(C)(C)/C(S)=C\O | 245 ± 3 | 22 ± 3 |
| CCC(C)(C)C=S.[CH]O | 364 ± 3 | 335 ± 3 |
| CCC(C)C.S=C1CO1 | 392 ± 3 | 152 ± 3 |
| C=O.CCC(C)(C)C=S | 408 ± 3 | 96 ± 3 |

Reactions of CC1=CNC1C=C=S

| product | barrier (kJ/mol) | reaction energy (kJ/mol) |
|---|---|---|
| CC1(C=N)C=CC1=S | 81 ± 3 | -71 ± 2 |
| C/C(C=N)=C\C=C=S | 96 ± 2 | -99 ± 2 |
| C[C@@]12C=N[C@@H]1[C@@H]2C=S | 182 ± 9 | 46 ± 2 |
| C/C(C=C=C=S)=C/N | 200 ± 2 | -81 ± 2 |

Reactions of C/N=C\C/C(P)=C(\C)NO

| product | barrier (kJ/mol) | reaction energy (kJ/mol) |
|---|---|---|
| C/N=C\CC(=P)C(C)=N.O | 158 ± 3 | -123 ± 3 |

Reactions of CSCC(N)(O)SC

| product | barrier (kJ/mol) | reaction energy (kJ/mol) |
|---|---|---|
| CS.CSCC(N)=O | 134 ± 2 | -16 ± 2 |
| CSCC(=O)SC.N | 146 ± 2 | -2 ± 2 |
| CS.CSCC(=N)O | 163 ± 2 | 34 ± 2 |
| CSCC(=N)SC.O | 234 ± 2 | 26 ± 2 |
| CSC.CSC(N)=O | 301 ± 2 | -25 ± 2 |

Reactions of O/C=C(\Cl)C#C/C=C/O

| product | barrier (kJ/mol) | reaction energy (kJ/mol) |
|---|---|---|
| O=CCC#C/C(Cl)=C/O | 253 ± 3 | -14 ± 3 |
| O=CC=C=C/C(Cl)=C/O | 334 ± 3 | -35 ± 3 |
| O[C]C=C=C=C(Cl)CO | 373 ± 3 | 257 ± 3 |
| O=CC(Cl)=C=C=CCO | 398 ± 3 | 43 ± 3 |

Reactions of CCC1CCCC(C)(C)CO1

| product | barrier (kJ/mol) | reaction energy (kJ/mol) |
|---|---|---|
| CC/C=C/CCC(C)(C)CO | 299 ± 2 | 52 ± 2 |